[R]C=C with vinyl alcohol (addition): computed barriers for 5 substituents R (gas phase, electronic energies; relative to separate molecules; closed-shell steps only; lowest routes found)

R = cyclobutyl: C=CC1CCC1.C=CO → C=COCCC1CCC1

| R | barrier (kcal/mol) | reaction energy (kcal/mol) |
|---|---|---|
| carboxy | 47.2 ± 0.3 | -16.1 ± 0.3 |
| H | 51.8 ± 0.2 | -19.1 ± 0.2 |
| 4-fluorophenyl | 57.6 ± 0.8 | -14.6 ± 0.8 |
| cyclobutyl | 57.7 ± 0.4 | -16.5 ± 0.4 |
| hydroxy | 61.8 ± 0.2 | -11.0 ± 0.2 |